Loss of formaldehyde: 10 computed examples (gas phase, no zero-point energy; products apart; closed-shell steps only; from a machine-learned potential)

reaction energy, barrier in kJ/mol
C/N=C(/CO)C1=NC(N)CC1 | C/N=C\C1=NC(N)CC1.C=O | +107 ± 3 | 423 ± 3
C=CC1(CO)C(=O)N1C | C/C=C1/C(=O)N1C.C=O | +108 ± 3 | 226 ± 3
CC/N=C(/S)C(=S)SSCO | C=O.CC/N=C(/S)C(=[SH+])S[S-] | +101 ± 3 | 135 ± 3
COC1(C#N)C=CC1 | C=O.N#CC1=CCC1 | +29 ± 2 | 210 ± 2
C=C=C1C=C(Cl)C1CO | C=C=C1C=C(Cl)C1.C=O | +88 ± 3 | 397 ± 3
C[C@@H]1C=C[C@@]1(C)CO | C=O.CC1=CCC1C | +74 ± 1 | 199 ± 1
C=C(Cl)N=C=COCO | C=C(Cl)N=C=CO.C=O | +73 ± 3 | 210 ± 3
CC(C)C1(C)OCOC1(C)C | C=O.CC(=O)C(C)(C)C(C)C | +66 ± 2 | 328 ± 2
C=NC(C)N(CO)/C(C)=C\C | C=NC(C)/N=C(\C)CC.C=O | +45 ± 3 | 147 ± 3
N/C=C(\[SiH3])OCO | C=O.N/C=C(/O)[SiH3] | +70 ± 2 | 198 ± 2